Loss of fluoromethane, calculated (electronic energies, gas phase; products apart; closed-shell steps only)

(reaction energy, barrier; kJ/mol)
CCN(C)[C@@]1(F)C[C@@]1(C)N → CC/N=C1\CC1(C)N.CF: +136 ± 3, 414 ± 3
CCC(F)CC → C=CCC.CF: +130 ± 2, 456 ± 2
CC1(CF)CCCNC1 → CC1=CNCCC1.CF: +87 ± 3, 411 ± 9
CNCF → C=N.CF: +103 ± 1, 404 ± 1
NC1(CF)CCC1=O → CF.N=C1CCC1=O: +97 ± 2, 469 ± 2